Calculated relative energies of isomers, eV (gas phase, electronic energies; best shapes found; ±0.02 eV)

isomer,energy
CC(=O)OC(C=O)CCF,0.00
CC1(O)OC=C(CCF)O1,0.53
C=C1O[C@@H](CCF)[C@@H](O)O1,0.79
C=C(O)OC(C=O)CCF,1.22

isomer,energy
O=CCC(Cl)C(F)F,0.00
CC(Cl)(C=O)C(F)F,0.01
O=CC(CCl)C(F)F,0.05
O/C=C(/CCl)C(F)F,0.34
O=C[C@@H](F)[C@@H](F)CCl,0.37